Easiest reactions found, calculated (gas phase, electronic energies; reactants and products apart; from a machine-learned potential)

Reactant: C=C=C1NC1(C)N=C
Product: C=C1CN=C(C)C1=N
Barrier: 30.8 ± 2.1 kcal/mol
Reaction energy: -65.2 ± 0.6 kcal/mol

Reactant: C=C=C1NC1(C)N=C
Product: C=C=C1[N-]C1(C)[NH+]=C
Barrier: 47.6 ± 0.6 kcal/mol
Reaction energy: +33.1 ± 0.6 kcal/mol

Reactant: C=C=C1NC1(C)N=C
Product: C=C1CNC2(C)N=C12
Barrier: 50.0 ± 0.6 kcal/mol
Reaction energy: -6.7 ± 0.6 kcal/mol


Reactant: CC1CCN1S.C[SiH2]SBO
Product: C[SiH2]S[BH-](O)[N+]1(S)CCC1C
Barrier: 0.2 ± 0.8 kcal/mol
Reaction energy: -11.9 ± 0.8 kcal/mol


Reactant: C=CC/C(CCO)=N\O
Product: C[C@H]1C[C@@]1(CCO)N=O
Barrier: 43.8 ± 0.6 kcal/mol
Reaction energy: +18.9 ± 0.6 kcal/mol

Reactant: C=CC/C(CCO)=N\O
Product: CC1CC(CCO)=NO1
Barrier: 51.2 ± 0.6 kcal/mol
Reaction energy: -16.9 ± 0.6 kcal/mol

Reactant: C=CC/C(CCO)=N\O
Product: O/N=C1\CCCOCC1
Barrier: 61.2 ± 0.6 kcal/mol
Reaction energy: -10.6 ± 0.7 kcal/mol

Reactant: C=CC/C(CCO)=N\O
Product: C=CC/C(=C\CO)NO
Barrier: 68.3 ± 0.6 kcal/mol
Reaction energy: +15.0 ± 0.6 kcal/mol

Reactant: C=CC/C(CCO)=N\O
Product: OCCC1=NOCCC1
Barrier: 75.0 ± 0.7 kcal/mol
Reaction energy: -9.6 ± 0.6 kcal/mol

Reactant: C=CC/C(CCO)=N\O
Product: C=CCC(CCO)N=O
Barrier: 84.2 ± 0.6 kcal/mol
Reaction energy: +18.8 ± 0.6 kcal/mol

Reactant: C=CC/C(CCO)=N\O
Product: C=CC/C(C)=N\O.C=O
Barrier: 92.4 ± 0.6 kcal/mol
Reaction energy: +18.3 ± 0.6 kcal/mol


Reactant: C[C@@]1(Cl)[C@H]2[C@@H]1N2N
Product: C/C(Cl)=C\C=N\N
Barrier: 16.2 ± 0.5 kcal/mol
Reaction energy: -52.6 ± 0.5 kcal/mol

Reactant: C[C@@]1(Cl)[C@H]2[C@@H]1N2N
Product: C=C1[C@H]2[C@@H]1N2N.Cl
Barrier: 45.1 ± 0.5 kcal/mol
Reaction energy: +23.0 ± 0.5 kcal/mol

Reactant: C[C@@]1(Cl)[C@H]2[C@@H]1N2N
Product: C[C@]1(Cl)[C-]2[C@H]1N2[NH3+]
Barrier: 53.3 ± 0.5 kcal/mol
Reaction energy: +49.1 ± 0.5 kcal/mol